Lowest calculated barriers found (gas phase, no zero-point energy; products apart; ±0.6 kcal/mol)

product, barrier, reaction energy (kcal/mol)

Start: C/C=C(\C)BP
CCC1(C)BP1	42.3	13.9
C[C@H]1B(P)[C@@H]1C	48.5	15.0
C=CC(=C)BP.[H][H]	67.3	37.4

Start: CNC([O-])=C=[S+]C(Br)OC
CO[C@H](Br)S[C@H]1C(=O)N1C	34.4	-9.9
C/N=C(/O)[C]SC(Br)OC	45.3	14.9
COC(=N)[C]SC(Br)OC	76.2	18.8